Calculated reactions, lowest barriers found (gas phase, no zero-point energy; reactants and products apart; ±0.9 kcal/mol)

Reactant: C=P.COC(=O)/C=C/OC(C)=O
Product: C=PC(COC(C)=O)C(=O)OC
Barrier: 38 kcal/mol
Reaction energy: -26 kcal/mol

Reactant: C=P.COC(=O)/C=C/OC(C)=O
Product: C=PO/C(=C\COC(C)=O)OC
Barrier: 40 kcal/mol
Reaction energy: -9 kcal/mol

Reactant: C=P.COC(=O)/C=C/OC(C)=O
Product: C=C(O/C=C/C(=O)OC)OCP
Barrier: 42 kcal/mol
Reaction energy: +14 kcal/mol

Reactant: C=P.COC(=O)/C=C/OC(C)=O
Product: COC(=C=COC(C)=O)OPC
Barrier: 42 kcal/mol
Reaction energy: +10 kcal/mol

Reactant: C=P.COC(=O)/C=C/OC(C)=O
Product: COC(=C=COC(C)=O)OCP
Barrier: 57 kcal/mol
Reaction energy: +32 kcal/mol

* * *

Reactant: C=P.COC(=O)/C=C\c1ccncc1
Product: COC1=CC(c2ccncc2)CPO1
Barrier: 20 kcal/mol
Reaction energy: -30 kcal/mol

Reactant: C=P.COC(=O)/C=C\c1ccncc1
Product: COC(=O)/C=C\C12C=CN(C=C1)PC2
Barrier: 27 kcal/mol
Reaction energy: +1 kcal/mol

Reactant: C=P.COC(=O)/C=C\c1ccncc1
Product: C=POC(/C=C\c1ccncc1)OC
Barrier: 50 kcal/mol
Reaction energy: -10 kcal/mol

Reactant: C=P.COC(=O)/C=C\c1ccncc1
Product: C=POC.O=C/C=C\c1ccncc1
Barrier: 52 kcal/mol
Reaction energy: 0 kcal/mol